Computed reactions and their energies (electronic energies, gas phase; products apart; closed-shell steps only; machine-learned potential, ±0.6 kcal/mol)

Reactions of C=C(C)/C(=C\ON)SS

| product | reaction energy (kcal/mol) |
|---|---|
| CC1(C)/C(=C\ON)S1=S | +19.8 |
| C/C(CN)=C(/C=O)SS | -45.1 |
| C=C(C)C(CON)=S=S | +3.9 |

Reactions of CC1=NCCOCS1

| product | reaction energy (kcal/mol) |
|---|---|
| CC(=S)N1CCOC1 | -8.0 |
| C=C1NCCOCS1 | +7.0 |
| C=C=NCCOCS | +29.6 |
| C=C/N=C(/C)SCO | +8.9 |
| C/C=N/CCOC=S | +5.4 |
| COC/C=N/C(C)=S | +13.6 |
| CC/N=C(/C)SC=O | -5.7 |

Reactions of CC/C(=C\C(C)[SiH3])CF

| product | reaction energy (kcal/mol) |
|---|---|
| C=C(/C=C/C)CC.F[SiH3] | -24.8 |
| C/C=C(/C=C/C)CF.[SiH4] | +26.2 |
| CC[C@H](CF)[C@H]1[SiH2][C@H]1C | +12.6 |
| C/C=C\C(=C/C)CF.[SiH4] | +29.3 |
| C=C(/C=C(\C)[SiH3])CC.F | +10.0 |
| C=C(/C=C(/C)[SiH3])CC.F | +10.1 |